Computed reactions, easiest found (gas phase, electronic energies; products apart)

CCC(C)(O)C#COCO
  C=O.CCC(C)(O)C=C=O   activation energy 24.7 ± 0.4 kcal/mol, ΔE = -14.7 ± 0.5 kcal/mol
  CCC(C)(O)C(=C=O)CO   activation energy 46.4 ± 0.4 kcal/mol, ΔE = -34.8 ± 0.4 kcal/mol
  C=O.CCC(C)(O)C#CO   activation energy 48.8 ± 0.4 kcal/mol, ΔE = 17.0 ± 0.4 kcal/mol
  C=C.CC(O)=C=COCO   activation energy 53.6 ± 0.4 kcal/mol, ΔE = 17.4 ± 0.5 kcal/mol
  CC1(O)C=C(OCO)CC1   activation energy 65.7 ± 2.0 kcal/mol, ΔE = -42.0 ± 0.4 kcal/mol
  C#COCO.CCC(C)=O   activation energy 75.5 ± 0.4 kcal/mol, ΔE = 12.4 ± 0.4 kcal/mol